Partners for C[Si](C)(Cl)CCC#N: lowest computed barriers found (gas phase, no zero-point energy; reactants and products apart; closed-shell steps only; from a machine-learned potential, ±0.03 eV)

| partner | products | barrier (eV) | reaction energy (eV) |
|---|---|---|---|
| formonitrile oxide | C[Si](C)(CCC#N)O/N=C\Cl | 1.33 | -0.97 |
| 1,3-butadiene | C[Si](C)(Cl)CCC1=NCC=CC1 | 1.33 | -0.97 |
| ammonia | CCC#N.C[Si](C)(N)Cl | 2.38 | -0.69 |
| hydrogen bromide | C[Si](C)(Cl)CCC(=N)Br | 1.17 | -0.24 |
| methylamine | CN.C[Si](C)(Cl)CC=C=N | 1.68 | 1.14 |
| trimethylamine | CN(C)CC(=N)CC[Si](C)(C)Cl | 3.19 | -0.38 |
| methylborane | BC(CC#N)[Si](C)(C)Cl.C | 1.37 | -0.23 |
| dimethylborane | CB(C)N=CCC[Si](C)(C)Cl | 0.40 | -1.50 |
| borane | BC(CC#N)[Si](C)(C)Cl.[H][H] | 0.83 | -0.06 |
| hydrogen fluoride | CCC#N.C[Si](C)(F)Cl | 1.84 | -1.59 |